Dissociation, calculated (gas phase, no zero-point energy; products in contact; closed-shell steps only; machine-learned potential)

(barrier, reaction energy; kJ/mol)
CC1=C=NCC(OF)=N1 | CC1=NC(=O)C[N+]#C1.[F-] | 17 ± 9 | -88 ± 9
CC(=O)OC/C=C(/[O-])F | C=CC(=O)F.CC(=O)[O-] | 10 ± 3 | -15 ± 3
NO[C@]1(S)ONC[C@@H]1F | FC1CNOC1=[SH+].N[O-] | 216 ± 9 | 210 ± 9
N/C(O)=C(/N)Cl | NC(O)=C=[NH2+].[Cl-] | 175 ± 2 | 141 ± 2
COCCC(C)(N)Br | COCCC(C)=[NH2+].[Br-] | 75 ± 2 | 23 ± 3
COC(=O)C(/C=C/[O-])OC | CO/C=C/C=O.CO[C-]=O | 156 ± 2 | 127 ± 2
COC(=O)C(/C=C/[O-])OC | COC(=O)/C=C/C=O.C[O-] | 93 ± 2 | 77 ± 2
CNP(Br)CC(C)Br | C/[NH+]=P/CC(C)Br.[Br-] | 175 ± 2 | 138 ± 3
C=CNN(C)C(C)(S)Cl | C=CN/[N+](C)=C(\C)S.[Cl-] | 43 ± 3 | 38 ± 3
CCC(C)(Br)NC | CC/C(C)=[NH+]\C.[Br-] | 52 ± 2 | 13 ± 2